Retro-[4+2] cycloaddition, calculated reaction energy and barrier (electronic energies, gas phase; products apart; closed-shell steps only)

(reaction energy, barrier; kJ/mol)
N[C@H]1C=NCC[C@H]1F → C=CF.C=N/C=C/N: +179 ± 2, 273 ± 2
CC1=C=NC[C@H]2OCC[C@@H]12 → C1=COCC1.C=NC#CC: +110 ± 3, 207 ± 3
CCC1(N)SCC=C=C1F → C#C/C(F)=C(/N)CC.C=S: +86 ± 3, 116 ± 3
CC1C=C(S)C(=O)OC1 → C/C=C\C(S)=C=O.C=O: +225 ± 3, 289 ± 3
CC(F)(F)C1C=CCNS1 → C=C/C=C/C(C)(F)F.N=S: +217 ± 9, 222 ± 3
CNC1=C=C(C)OCC1 → C=C.CNC#CC(C)=O: +58 ± 3, 196 ± 3
C=C1NC2(N)C(C)=C2O1 → C=C=N.CC1=C(N)C1=O: -80 ± 3, 79 ± 3
NC1=COC(PO)CC1 → C=C(N)C=O.C=CPO: +92 ± 3, 207 ± 3
CC1=C=C[C@H](C)[C@@H](CP)O1 → CC#C/C=C\C.O=CCP: -9 ± 3, 142 ± 3
O=CC1=C(O)COCO1 → C=C(O)C(=O)C=O.C=O: +97 ± 2, 202 ± 2
C=C1CNC(CC)=C(C)O1 → C=C=C.CCC(=N)C(C)=O: +120 ± 3, 295 ± 3
CC1C=C(S)C(=O)OC1 → C/C=C/C(S)=C=O.C=O: +239 ± 3, 283 ± 3